Calculated reaction energies (gas phase, no zero-point energy; relative to separate molecules; from a machine-learned potential, ±0.04 eV)

N#CCC1=CCC1.Oc1ccccc1

| product | reaction energy (eV) |
|---|---|
| N#CCC1(C2C=CC=CC2=O)CCC1 | -0.36 |


OB(O)C1=CCC1.Oc1ccccc1

| product | reaction energy (eV) |
|---|---|
| O=C1C=CC=CC1C1(B(O)O)CCC1 | -0.23 |
| OB(O)[C@@H]1CC[C@H]1Oc1ccccc1 | -0.89 |
| OB(O)[C@@]1([C@H]2C=CC=C[C@@H]2O)C=CC1 | +0.74 |


C=CC1=CCC1.Oc1ccccc1

| product | reaction energy (eV) |
|---|---|
| O=C1C=CC=CC1CCC1=CCC1 | -0.05 |
| O[C@@]12C=CC=C[C@@H]1CC=C1CC[C@@H]12 | -0.26 |